Easiest reactions found, calculated (gas phase, electronic energies; relative to separate molecules; ±0.04 eV)

**C=C(P)C(F)=S.S=C1SNC1Cl**

| product | reaction energy (eV) | barrier (eV) |
|---|---|---|
| C=C(P)C(F)([S-])[NH+]1SC(=S)C1Cl | 0.25 | 0.52 |
| F/C([S-])=C(/P)C[NH+]1SC(=S)C1Cl | 0.44 | 0.75 |
| CC(P)(S[C-]1[S+]2NC12Cl)C(F)=S | -0.72 | 1.10 |
| C=C(PC(=S)C(Cl)NS)C(F)=S | -0.93 | 2.40 |